Computed reactant, transition state and product (gas phase, no zero-point energy; from a machine-learned potential, ±0.6 kcal/mol)

COC(O)/N=C(/C)S → CC(=S)/N=C\O.CO (loss of methanol)

Start (Å)
C -1.402 0.447 1.778
O -0.384 -0.526 1.613
C -0.512 -1.250 0.410
O 0.381 -2.300 0.427
N -0.368 -0.417 -0.778
C 0.656 0.304 -0.978
C 0.797 1.065 -2.262
S 2.078 0.561 0.082
H -1.279 1.275 1.078
H -2.387 -0.000 1.628
H -1.324 0.814 2.796
H -1.509 -1.689 0.373
H 1.268 -1.951 0.285
H 0.751 2.135 -2.067
H -0.000 0.777 -2.940
H 1.765 0.855 -2.719
H 1.489 0.129 1.208

Saddle point (Å), 15 kcal/mol above the start
C -1.205 0.608 1.793
O -0.281 -0.488 1.694
C -0.459 -1.370 0.236
O 0.468 -2.322 0.367
N -0.392 -0.494 -0.827
C 0.663 0.261 -0.984
C 0.740 1.039 -2.264
S 1.945 0.467 0.152
H -0.996 1.348 1.025
H -2.207 0.208 1.667
H -1.099 1.041 2.783
H -1.449 -1.760 0.434
H 1.321 -1.929 0.116
H 0.713 2.105 -2.041
H -0.084 0.773 -2.918
H 1.692 0.840 -2.752
H 0.648 -0.101 1.453

Product (Å), 1 kcal/mol from the start
C -1.001 1.073 1.884
O -0.480 -0.206 2.202
C -0.444 -1.917 -0.367
O 0.515 -2.553 0.250
N -0.402 -0.795 -1.018
C 0.720 -0.019 -1.086
C 0.571 1.113 -2.055
S 2.128 -0.183 -0.212
H -1.135 1.197 0.807
H -1.973 1.147 2.363
H -0.365 1.877 2.260
H -1.387 -2.445 -0.335
H 1.323 -1.971 0.242
H -0.263 1.737 -1.736
H 0.308 0.707 -3.032
H 1.478 1.705 -2.121
H 0.428 -0.238 1.889

Changing bonds at start, saddle and product (Å; atoms numbered as listed): O2–C3 1.41, 1.71, 3.09; S8–H17 1.34, 1.92, 2.70; O2–H17 2.03, 1.04, 0.96